Calculated reaction path (electronic energies, gas phase; from a machine-learned potential, ±3 kJ/mol)

CC#CC=C(N)N → CC=C=CC(=N)N ([1,5] hydrogen shift)

Start (Å)
C -3.281 0.377 0.145
C -1.913 -0.127 0.069
C -0.785 -0.567 0.017
C 0.548 -1.050 -0.033
C 1.605 -0.207 -0.066
N 2.918 -0.624 -0.265
N 1.494 1.164 0.091
H -3.894 -0.271 0.769
H -3.740 0.427 -0.842
H -3.301 1.375 0.579
H 0.723 -2.116 -0.027
H 3.564 -0.200 0.383
H 3.016 -1.626 -0.271
H 2.079 1.687 -0.540
H 0.536 1.480 0.076

Saddle point (Å), 183 kJ/mol above the start
C 2.655 -0.540 0.418
C 1.428 -0.394 -0.403
C 0.385 -1.078 -0.698
C -0.964 -0.962 -0.679
C -1.376 0.284 -0.091
N -2.704 0.640 -0.223
N -0.471 1.119 0.364
H 2.772 -1.553 0.799
H 2.595 0.144 1.266
H 3.545 -0.274 -0.150
H -1.637 -1.459 -1.361
H -3.037 1.345 0.410
H -3.340 -0.131 -0.331
H -0.818 2.059 0.511
H 0.734 0.709 -0.302

Product (Å), 9 kJ/mol from the start
C 2.732 -0.800 0.130
C 1.804 -0.050 -0.781
C 0.505 -0.153 -0.744
C -0.802 -0.255 -0.685
C -1.638 0.606 0.182
N -2.986 0.279 0.138
N -1.121 1.572 0.838
H 2.175 -1.439 0.810
H 3.328 -0.102 0.718
H 3.421 -1.418 -0.447
H -1.306 -0.997 -1.295
H -3.549 0.651 0.884
H -3.209 -0.673 -0.096
H -1.828 2.059 1.384
H 2.239 0.630 -1.504

Bond lengths, start to saddle to product (Å; atoms in order): N7–H15 1.01, 1.44, 4.20; C2–H15 2.93, 1.31, 1.08


C=NN=C=C(SC)C(C)OC → COC(C)/C(SC)=C1/CN=N1 (ring closure (ring of 4))

Start (Å)
C 1.020 -3.933 -2.301
N 0.369 -3.016 -1.701
N 1.245 -1.945 -1.340
C 0.680 -0.939 -0.897
C 0.236 0.180 -0.376
S 0.054 1.550 -1.469
C -1.656 2.050 -1.185
C -0.014 0.275 1.131
C -1.429 -0.126 1.504
O 0.202 1.579 1.608
C 1.572 1.929 1.629
H 2.087 -3.856 -2.489
H 0.463 -4.802 -2.623
H -1.783 2.417 -0.171
H -2.340 1.230 -1.392
H -1.844 2.860 -1.887
H 0.689 -0.413 1.618
H -2.152 0.549 1.053
H -1.632 -1.137 1.156
H -1.545 -0.087 2.585
H 2.007 1.904 0.628
H 1.635 2.939 2.021
H 2.130 1.251 2.281

Saddle point (Å), 150 kJ/mol above the start
C 0.621 -2.760 -1.976
N 0.945 -3.342 -0.797
N 1.536 -2.370 -0.105
C 1.012 -1.292 -0.669
C 0.434 -0.128 -0.388
S 0.257 1.057 -1.668
C -1.440 1.632 -1.456
C 0.012 0.142 1.060
C -1.389 -0.364 1.343
O 0.057 1.510 1.374
C 1.382 1.993 1.499
H 1.419 -2.286 -2.536
H -0.222 -3.137 -2.545
H -1.566 2.091 -0.481
H -2.148 0.820 -1.601
H -1.590 2.379 -2.233
H 0.720 -0.407 1.696
H -2.124 0.163 0.739
H -1.451 -1.428 1.121
H -1.625 -0.207 2.394
H 1.933 1.891 0.563
H 1.311 3.045 1.760
H 1.913 1.457 2.291

Product (Å), -20 kJ/mol from the start
C 1.203 -2.282 -1.901
N 1.678 -3.222 -0.834
N 1.296 -2.473 0.135
C 0.773 -1.455 -0.718
C 0.172 -0.296 -0.424
S -0.097 0.805 -1.758
C -1.645 1.635 -1.352
C -0.131 0.055 1.024
C -1.550 -0.309 1.418
O 0.061 1.427 1.287
C 1.428 1.787 1.303
H 2.015 -1.897 -2.515
H 0.417 -2.700 -2.524
H -1.566 2.133 -0.391
H -2.479 0.937 -1.366
H -1.786 2.372 -2.138
H 0.561 -0.536 1.637
H -2.279 0.237 0.826
H -1.709 -1.376 1.276
H -1.702 -0.064 2.468
H 1.902 1.600 0.337
H 1.473 2.850 1.522
H 1.963 1.234 2.079

Changing bonds at start, saddle and product (Å; atoms numbered as listed): C1–C4 3.32, 2.00, 1.51